Easiest reactions found, calculated (gas phase, no zero-point energy; reactants and products apart; closed-shell steps only)

reaction, reaction energy, barrier (kJ/mol)
C#C/C(C=O)=C/N>>C#C/C(C=N)=C/O,27 ± 2,39 ± 2
C#C/C(C=O)=C/N>>C#CC(C=N)C=O,72 ± 2,288 ± 2
C#C/C(C=O)=C/N>>C#CC1=CNC1O,136 ± 2,317 ± 2
C=CC=C.CSCC#N>>CSCC1=NCC=CC1,-105 ± 3,114 ± 3
C=CC=C.CSCC#N>>C=CC(C)N=C=CSC,26 ± 3,174 ± 3
C=CC=C.CSCC#N>>C=C=CCC(=N)CSC,16 ± 3,186 ± 3
C=CC=C.CSCC#N>>C=CCCN=C=CSC,33 ± 3,197 ± 3
C=CC=C.CSCC#N>>C=C=NCC(C=C)SC,30 ± 3,285 ± 9
C=CCCC#N.c1ccncc1>>C=CCCC1=N[C@H]2C=C[C@@H]1C=N2,74 ± 4,176 ± 4
C=CCCC#N.c1ccncc1>>N#CC/C=C/CC1C=CN=CC1,33 ± 4,217 ± 4
C=CCCC#N.c1ccncc1>>C=CCCC1=NC2C=CN1C=C2,158 ± 4,234 ± 4
C=CCCC#N.c1ccncc1>>C=CCC=C=NC1C=NC=CC1,173 ± 4,277 ± 4
C=C=C(C)C(O)(C=O)NO>>CC#CC.O=CC(=O)NO,11 ± 3,165 ± 3
C=C=C(C)C(O)(C=O)NO>>C=C=C(C)C(=O)C=O.NO,59 ± 3,176 ± 3
C=C=C(C)C(O)(C=O)NO>>C=C=C(C)/C(C=O)=N\O.O,11 ± 3,249 ± 3
N#CCCN.NO>>N=C(CCN)ON,-45 ± 2,210 ± 2
N#CCCN.NO>>N=C(CCN)NO,-56 ± 2,226 ± 2
N#CCCN.NO>>N#CCCNN.O,-81 ± 2,289 ± 9
N#CCc1ccncc1.c1c[nH]cn1>>N#CCC1=C[C@H]2N=C[C@@H]1[C@@H]1N=CN[C@@H]12,42 ± 4,160 ± 4
N#CCc1ccncc1.c1c[nH]cn1>>N=C(Cc1ccncc1)C1C=NC=N1,35 ± 4,193 ± 4
N#CCc1ccncc1.c1c[nH]cn1>>N#CCc1ccncc1C1N=CCN1,10 ± 4,270 ± 4